Computed reactions, easiest found (gas phase, no zero-point energy; products apart; closed-shell steps only)

{
 "reactant": "C/C=C/C/C(C)=C(/C)SC#N",
 "reactions_kcal_mol": [
  {
   "product": "C#N.C/C=C/C=C(/C)C(C)=S",
   "barrier": 52.2,
   "reaction_energy": 20.0,
   "error": 0.8,
   "type": "loss of hydrogen cyanide"
  },
  {
   "product": "C=C=C(C)C/C=C/C.N=C=S",
   "barrier": 58.1,
   "reaction_energy": 29.9,
   "error": 0.8
  }
 ]
}

{
 "reactant": "COCC(CCN)OC",
 "reactions_kcal_mol": [
  {
   "product": "C=CC(COC)OC.N",
   "barrier": 70.4,
   "reaction_energy": 15.5,
   "error": 0.6,
   "type": "loss of ammonia"
  },
  {
   "product": "CO.CO/C=C\\CCN",
   "barrier": 72.2,
   "reaction_energy": 15.1,
   "error": 0.6,
   "type": "loss of methanol"
  },
  {
   "product": "C=N.COCC(C)OC",
   "barrier": 86.5,
   "reaction_energy": 21.6,
   "error": 2.1
  },
  {
   "product": "C=O.COC(C)CCN",
   "barrier": 89.9,
   "reaction_energy": 7.8,
   "error": 2.1,
   "type": "loss of formaldehyde"
  },
  {
   "product": "C.C=O.CO/C=C\\CN",
   "barrier": 99.5,
   "reaction_energy": 28.8,
   "error": 0.6
  },
  {
   "product": "CO/C=C/CN.COC",
   "barrier": 116.3,
   "reaction_energy": 22.9,
   "error": 0.6
  }
 ]
}

{
 "reactant": "CCCC(C#[O+])[BH-](C)C",
 "reactions_kcal_mol": [
  {
   "product": "CBC(CCC)C(C)=O",
   "barrier": 20.7,
   "reaction_energy": -20.8,
   "error": 0.6,
   "type": "[1,3] shift of a group"
  },
  {
   "product": "CCCCC(=O)B(C)C",
   "barrier": 24.2,
   "reaction_energy": -24.7,
   "error": 0.6
  },
  {
   "product": "CBCC(=O)CCCC",
   "barrier": 57.0,
   "reaction_energy": -22.3,
   "error": 0.7
  },
  {
   "product": "CB(C)C=C=O.CCC",
   "barrier": 72.0,
   "reaction_energy": -22.2,
   "error": 0.7
  }
 ]
}

{
 "reactant": "CC(O)(O)/C(O)=N/O",
 "reactions_kcal_mol": [
  {
   "product": "CC(O)(O)N=C=O.O",
   "barrier": 35.3,
   "reaction_energy": -34.2,
   "error": 0.6,
   "type": "loss of water"
  },
  {
   "product": "C[C@@]1(O)O[C@@]1(O)NO",
   "barrier": 45.4,
   "reaction_energy": 23.4,
   "error": 0.6
  },
  {
   "product": "CC(=O)/C(O)=N/O.O",
   "barrier": 45.8,
   "reaction_energy": 6.1,
   "error": 0.6,
   "type": "loss of water"
  },
  {
   "product": "C=C(O)/C(O)=N/O.O",
   "barrier": 71.2,
   "reaction_energy": 14.6,
   "error": 0.6,
   "type": "loss of water"
  },
  {
   "product": "C/C(O)=C(/O)N=O.O",
   "barrier": 75.6,
   "reaction_energy": 24.6,
   "error": 0.6,
   "type": "loss of water"
  }
 ]
}